Computed reactions, easiest found (electronic energies, gas phase; ±0.6 kcal/mol)

CC[C@H]1C(C)=CO[C@H]1N
→ CC[C@H](C=N)[C@H](C)C=O: barrier 43.3 kcal/mol   ΔE = 4.7 kcal/mol
→ CCC(C=N)/C(C)=C\O: barrier 54.1 kcal/mol   ΔE = 12.6 kcal/mol
→ CC/C(CN)=C(\C)C=O: barrier 58.8 kcal/mol   ΔE = 6.3 kcal/mol